[1,3] hydrogen shift, calculated barrier and reaction energy (gas phase, no zero-point energy; closed-shell steps only; ±0.7 kcal/mol)

(barrier, reaction energy; kcal/mol)
- CCC=C=C(N)O → CC/C=C/C(N)=O: 28, -41
- COP(C)(=O)OCS(C)=O → C=P(O)(OC)OCS(C)=O: 65, +34
- COP(C)(=O)OCCCO → C=P(O)(OC)OCCCO: 66, +43
- COP(=O)(Cc1ccco1)OC → COP(O)(=Cc1ccco1)OC: 62, +34
- N[C@@H]1CNC(=O)C[C@H]1Br → N[C@@H]1CN=C(O)C[C@H]1Br: 44, +10
- COP(C)(=O)OCP(C)C → C=P(O)(OC)OCP(C)C: 65, +43
- NC1=CC(=O)SC1 → NC1=C=C(O)SC1: 74, +51
- OC#CC1CCN=C1O → O=C1NCCC1C#CO: 40, -12
- COP(=O)(CC=O)OC → COP(=O)(/C=C\O)OC: 53, 0
- CC=C=C(N)C(C)OC → C/C=C\C(=N)C(C)OC: 54, -16
- COP(=O)(CC(C)C)OC → COP(O)(=CC(C)C)OC: 67, +45
- COP(C)(=O)OCCO → C=P(O)(OC)OCCO: 69, +41
- COP(=O)(CC(N)=O)OC → COP(=O)(CC(=N)O)OC: 49, +15
- COP(=O)(CCCO)OC → COP(O)(=CCCO)OC: 66, +39
- COP(C)(=O)OCC(=O)O → C=P(O)(OC)OCC(=O)O: 67, +44